Easiest reactions found, calculated (gas phase, electronic energies; closed-shell steps only; machine-learned potential, ±3 kJ/mol)

**C/C=C(/B(C)C)C1(OC)NO1**

| product | barrier (kJ/mol) | reaction energy (kJ/mol) |
|---|---|---|
| C=C/C(B(C)C)=C(\OC)ON | 207 | 16 |